Easiest reactions found, calculated (gas phase, no zero-point energy; products apart; from a machine-learned potential, ±3 kJ/mol)

C#CC#COCN(C)SN
- C#CC(=C=O)CN(C)SN: activation energy 91 kJ/mol, ΔE -131 kJ/mol  ([1,3] shift of a group)
- C#CC(=C=O)SN.C=NC: activation energy 143 kJ/mol, ΔE -63 kJ/mol
- C#CC(C)=C=O.C=NSN: activation energy 293 kJ/mol, ΔE -64 kJ/mol